Easiest reactions found, calculated (gas phase, no zero-point energy; from a machine-learned potential, ±0.9 kcal/mol)

reaction, barrier, reaction energy (kcal/mol)
C[BH2-]OC(=[OH+])CCc1ccccc1>>CBOC(O)CCc1ccccc1  20.0  -21.3